Isomers by computed energy, kcal/mol (electronic energies, gas phase; best shapes found)

| isomer | energy |
|---|---|
| NNC=O | 0.0 |
| N=CON | 28.7 ± 0.3 |
| NC1NO1 | 38.8 ± 0.3 |
| [NH-]OC=[NH2+] | 58.3 ± 0.3 |

| isomer | energy |
|---|---|
| CC(=O)C1(C(N)=O)OCS1 | 0.0 |
| C=C(O)C1(C(N)=O)OCS1 | 6.7 ± 0.7 |
| C[C@]1(O)NC(=O)[C@]12OCS2 | 13.8 ± 0.7 |
| CC(=O)C1(C(=N)O)OCS1 | 14.2 ± 0.7 |

| isomer | energy |
|---|---|
| CC(C)C(=O)/N=N/C(=O)O | 0.0 |
| COC1=NN(C(=O)O)C1C | 10.1 ± 0.7 |
| C/C=C(/N=N/C(=O)O)OC | 20.6 ± 0.7 |

| isomer | energy |
|---|---|
| C=C1C(C)=CC1(C)Cl | 0.0 |
| C=C=C(C)/C=C(\C)Cl | 8.1 ± 0.6 |
| CC1=C(C)[C@]2(Cl)C[C@H]12 | 20.1 ± 0.6 |
| C=C1[C@@H]2[C@]1(C)[C@@]2(C)Cl | 25.1 ± 0.6 |
| CC1=CC(C)=C1CCl | 33.8 ± 0.6 |